Isomers by computed energy, kJ/mol (gas phase, no zero-point energy; best shapes found; from a machine-learned potential)

isomer,energy
COCCC(=O)[O-],0
COC/C=C(\[O-])O,75 ± 1
COC/C=C(/[O-])O,81 ± 1
COC(=O)CC[O-],112 ± 1

---

isomer,energy
NOC(CS)/N=C\CO,0
NO[C@H]1CN1[C@@H](S)CO,53 ± 3
NOC1C[NH+]1C([S-])CO,110 ± 3